Calculated reaction energies (electronic energies, gas phase; products apart; closed-shell steps only; from a machine-learned potential, ±0.6 kcal/mol)

{
 "reactant": "C[C@@H]1CO[C@@H]2C(S)=C2C1",
 "reactions_kcal_mol": [
  {
   "product": "CC(CO)CC1=CC1=S",
   "reaction_energy": -6.0
  },
  {
   "product": "CC1COC=C(C=S)C1",
   "reaction_energy": -45.1
  },
  {
   "product": "CC(CO)CC1=C=C1S",
   "reaction_energy": 22.6
  },
  {
   "product": "C[C@H](C=O)CC1=C[C@H]1S",
   "reaction_energy": 0.3
  },
  {
   "product": "C[C@H](C=O)C[C@H]1C=C1S",
   "reaction_energy": -0.9
  },
  {
   "product": "CC(/C=C1C=C\\1S)CO",
   "reaction_energy": 12.7
  }
 ]
}

* * *

{
 "reactant": "COP(C)(=O)OCCl",
 "reactions_kcal_mol": [
  {
   "product": "COP1(C)(O)OC1Cl",
   "reaction_energy": 45.3
  },
  {
   "product": "C=P(O)(OC)OCCl",
   "reaction_energy": 44.4,
   "type": "[1,3] hydrogen shift"
  },
  {
   "product": "CP1(O)(OCCl)CO1",
   "reaction_energy": 50.2
  },
  {
   "product": "C=[P+]([O-])OC.OCCl",
   "reaction_energy": 69.2
  },
  {
   "product": "C=[P+]([O-])OCCl.CO",
   "reaction_energy": 73.5,
   "type": "loss of methanol"
  },
  {
   "product": "C.CP(=O)=O.O=CCl",
   "reaction_energy": 38.2
  },
  {
   "product": "CO[PH](C)=O.O=CCl",
   "reaction_energy": 36.0
  },
  {
   "product": "C=O.C[PH](=O)OCCl",
   "reaction_energy": 46.7,
   "type": "loss of formaldehyde"
  }
 ]
}

* * *

{
 "reactant": "C#CCCC(=O)P",
 "reactions_kcal_mol": [
  {
   "product": "C#CCCC(O)=P",
   "reaction_energy": 6.0,
   "type": "[1,3] hydrogen shift"
  },
  {
   "product": "C=C=COC(=C)P",
   "reaction_energy": 23.2,
   "type": "[3,3] sigmatropic shift"
  },
  {
   "product": "O=C1CCC2CP12",
   "reaction_energy": -39.1
  },
  {
   "product": "C#CC/C=C(/O)P",
   "reaction_energy": 11.9,
   "type": "[1,3] hydrogen shift"
  }
 ]
}

* * *

{
 "reactant": "C[C@H](N)C[C@@H](C)O",
 "reactions_kcal_mol": [
  {
   "product": "C/C=C/C(C)N.O",
   "reaction_energy": 16.7,
   "type": "loss of water"
  },
  {
   "product": "C=CCC(C)N.O",
   "reaction_energy": 19.1,
   "type": "loss of water"
  },
  {
   "product": "C=CCC(C)O.N",
   "reaction_energy": 19.2,
   "type": "loss of ammonia"
  },
  {
   "product": "CC(O)CCCN",
   "reaction_energy": 6.4
  }
 ]
}